Calculated reaction energies (electronic energies, gas phase; reactants and products apart; from a machine-learned potential, ±0.6 kcal/mol)

C(=C/[O:2][F:3])/[CH3:1]>>C(C=[O:2])=[CH2:1].[FH:3]
broken C1–H4, O2–F3; formed F3–H4
reaction energy -73 kcal/mol


CO[P+:1](O)(O)O[BH3-:2]>>CO[PH:1](O)(O)O[BH2:2]
broken B2–H3; formed P1–H3
reaction energy +8 kcal/mol

CO[P+](O[BH3-:3])([OH:1])[OH:2]>>COP(O[BH2:3])(=[O:1])[OH:2].[H:5][H:6]
broken O1–H4, O2–H5, B3–H6; formed O2–H4, H5–H6
reaction energy -4 kcal/mol

O[P+](O)(O[BH3-:3])[O:2][CH3:1]>>OP(O)(O[BH2:3])=[O:2].[CH4:1]
broken C1–O2, B3–H4; formed C1–H4
reaction energy -32 kcal/mol

[BH3-][O:3][P+:2](O)(O)O[CH3:1]>>[BH3-][OH+:3][P:2]1(O)(O)O[CH2:1]1
broken C1–H4; formed C1–P2, O3–H4
reaction energy +51 kcal/mol


CO[C:1](OC)=[O:2].C[BH:3]C>>CO[CH:1](OC)[O:2][B:3](C)C
broken B3–H4; formed C1–H4, O2–B3
reaction energy -31 kcal/mol

CO[C:1](OC)=[O:2].C[BH:3][CH3:4]>>CO[C:1](OC)([O:2][BH:3]C)[CH3:4]
broken B3–C4; formed C1–C4, O2–B3
reaction energy -22 kcal/mol

CO[C:2](=O)[O:1]C.C[BH:3][CH3:4]>>CO[C:2](=O)[CH3:4].C[O:1][BH:3]C
broken O1–C2, B3–C4; formed O1–B3, C2–C4
reaction energy -29 kcal/mol

COC(=O)[O:1][CH3:2].C[BH:3]C>>COC(=O)[O:1][B:3](C)C.[CH4:2]
broken O1–C2, B3–H4; formed O1–B3, C2–H4
reaction energy -50 kcal/mol


COC(=O)OCC[C:1]#[N:2].c1c[cH:4]nc[cH:3]1>>COC(=O)OCC[C:1]1=[N:2][C@H:4]2C=C[C@@H:3]1C=N2
formed C1–C3, N2–C4
reaction energy +16 kcal/mol

COC(=O)OC[CH2:1]C#[N:2].c1cn[cH:4][cH:3]c1>>COC(=O)OC[CH:1]=C=[N:2][CH:4]1N=CC=C[CH2:3]1
broken C1–H5; formed N2–C4, H5–C3
reaction energy +38 kcal/mol

COC(=O)O[CH2:1]CC#N.c1c[cH:3]cn[cH:2]1>>COC(=O)O[C@@H:1](CC#N)[C@@H:3]1C=C[CH2:2]N=C1
broken C1–H4; formed C1–C3, H4–C2
reaction energy +8 kcal/mol


CC1C[NH:4][CH2:3][S:2]/C1=[CH:1]\C>>CC(C[N:4]=[CH2:3])C([CH2:1]C)=[S:2]
broken S2–C3, N4–H5; formed C1–H5
reaction energy +13 kcal/mol

C/C=C1/C(C)C[NH:3][CH2:2][S:1]1>>C/C=C(/C(C)C[N:3]=[CH2:2])[SH:1]
broken S1–C2, N3–H4; formed S1–H4
reaction energy +16 kcal/mol

CC1CN[CH2:3][S:2]/C1=C\[CH3:1]>>CC(CN[CH3:3])C(C=[CH2:1])=[S:2]
broken C1–H4, S2–C3; formed C3–H4
reaction energy +20 kcal/mol

CC1/C(=[CH:1]/C)[S:2][CH2:3][NH:4][CH2:5]1>>C[C@@H]1C(=[S:2])[C@@H:1](C)[CH2:5]1.[CH2:3]=[NH:4]
broken S2–C3, N4–C5; formed C1–C5
reaction energy +37 kcal/mol

C/C=C1\SC[NH:1][CH2:2][CH:3]1C>>C/C=C(\SC[N:1]=[CH2:2])[CH2:3]C
broken N1–H4, C2–C3; formed C3–H4
reaction energy +20 kcal/mol


C1=[CH:3]C[CH:4]=C1.CO[C:1](OCSC)=[O:2]>>CO[C@:1]1(OCSC)[O:2][C@@H:4]2C=C[C@H:3]1C2
formed C1–C3, O2–C4
reaction energy +12 kcal/mol

C1=C[CH:4]=[CH:3]C1.CO[C:2](=O)[O:1]CSC>>CO[C:2](=O)[C@@H:3]1CC=C[C@@H:4]1[O:1]CSC
broken O1–C2; formed O1–C4, C2–C3
reaction energy -9 kcal/mol